Calculated reactions, lowest barriers found (gas phase, electronic energies; products apart; closed-shell steps only)

Reactions of CCC(N)(CF)OC
* CCC(=N)CF.CO, energy change +68 ± 2 kJ/mol; Ea = 232 ± 2 kJ/mol
* CC/C(N)=C/F.CO, energy change +75 ± 2 kJ/mol; Ea = 239 ± 2 kJ/mol
* CCC([NH3+])([CH-]F)OC, energy change +290 ± 2 kJ/mol; Ea = 316 ± 2 kJ/mol
* C/C=C(/CF)OC.N, energy change +83 ± 2 kJ/mol; Ea = 344 ± 2 kJ/mol
* C/C=C(\CF)OC.N, energy change +80 ± 2 kJ/mol; Ea = 346 ± 2 kJ/mol

Reactions of C/C=C/C([SiH3])C(=O)C=N
* C/C=C/C=C([O-])/C=[NH+]\[SiH3], energy change +76 ± 9 kJ/mol; Ea = 90 ± 3 kJ/mol
* C/C=C/C([SiH3])=C1/OC1N, energy change +98 ± 3 kJ/mol; Ea = 189 ± 3 kJ/mol
* C[C@@H]1C=C([SiH3])[C@@H](C=N)O1, energy change +8 ± 3 kJ/mol; Ea = 294 ± 9 kJ/mol
* CC1C=C([SiH3])C(=O)CN1, energy change -57 ± 3 kJ/mol; Ea = 305 ± 3 kJ/mol